Lowest calculated barriers found (gas phase, no zero-point energy; products apart; closed-shell steps only)

Reactions of CNNS

| product | barrier (kJ/mol) | reaction energy (kJ/mol) |
|---|---|---|
| C[NH2+]N[S-] | 136 ± 1 | 101 ± 1 |
| C.N=[NH+][S-] | 257 ± 1 | 54 ± 1 |

* * *

Reactions of NNC(=O)/C(=C/Cl)C(N)ON

| product | barrier (kJ/mol) | reaction energy (kJ/mol) |
|---|---|---|
| N/C=C(\CCl)C(=O)NN.N=O | 180 ± 3 | 87 ± 3 |
| NN[C@H](Cl)C(=C=O)[C@H](N)ON | 220 ± 3 | 80 ± 3 |